Calculated relative energies of isomers, kcal/mol (electronic energies, gas phase; best shapes found; machine-learned potential, ±0.6 kcal/mol)

isomer,energy
ClC1CC=COC1,0
C=C1CC(Cl)CO1,2
C#CCC(O)CCl,27
C#CCC(Cl)CO,28
C#CC(CO)CCl,30

isomer,energy
CC(C)=[NH+][B-](C)(O)C=O,0
C=C(C)NC(O)B(C)O,4
CC(C)=[NH+]C1O[B-]1(C)O,18
C=C([CH2-])[NH2+]C(O)B(C)O,62

isomer,energy
C=C1CCC(N)=NC1,0
C=C1CCC(=N)NC1,2
NC1=N[C@@H]2C[C@@H]2CC1,7
C=C(CC)CN=C=N,20
CC12CC=C(N)N1C2,20
C=C1CC=C([NH3+])[N-]C1,54

isomer,energy
ONC(F)C(F)=S,0
F[C@@H]1NO[C@]1(F)S,8
ON/C(F)=C(\F)S,12

isomer,energy
CC(=O)C(Cl)CO,0
O=CCC(Cl)CO,6
OC[C@@H](Cl)[C@@H]1CO1,30

isomer,energy
O=C1NCC[C@@H]2OCCC[C@H]12,0
CCCC(=C=O)C(=O)CCN,28
NCC/C=C(/C=O)CCC=O,38
NCCC1OCCCC1=C=O,41
NCC/C=C(\C=O)CCC=O,41
C=CCC(=C=O)C(O)CCN,51

isomer,energy
C=CC1=NC(C=O)=CC1,0
C=C=C1CCC(C=O)=N1,16
C#CC1=NC(C=O)CC1,20
C#CC1=[NH+]/C(=C/[O-])CC1,37
C=C(C=O)/N=C1\CC1=C,52

isomer,energy
C/C=C1\OC[C@@H](F)S[C@@H]1F,0
C=C(F)SC(F)C(=O)CC,1
C/C=C1\OC[C@@H](F)S[C@H]1F,1
C/C=C1/OC[C@@H](F)S[C@@H]1F,3
C/C=C1/OC[C@@H](F)S[C@H]1F,3
C=C(F)S/C(F)=C(\O)CC,9
C=C(F)SC(F)/C(O)=C/C,9
C=C(F)SC(F)/C(O)=C\C,11
CC[C@@]12OC[C@]1(F)S[C@@H]2F,15
CC/C(=C/F)OCC(F)=S,16

isomer,energy
C[C@@H]1OC(=O)[C@@H]1CCF,0
CC(O)C(=C=O)CCF,18
O=C[C@@]1(CCF)C[C@@H]1O,22
CC1OC(O)=C1CCF,30

isomer,energy
C[C@@H]1[C@H](C(=O)Br)C1(C)C,0
C[C@@H]1[C@H](Br)C(=O)C1(C)C,4
CC1C(Br)=C(O)C1(C)C,14
C[C@@H]1[C@H]2O[C@@]2(Br)C1(C)C,33
CC1C=[O+][C-](Br)C1(C)C,52